Calculated relative energies of isomers, kcal/mol (gas phase, no zero-point energy; best shapes found; ±0.6 kcal/mol)

isomer,energy
O=C(OC=S)C1CNN1,0.0
C=NN/C=C(\O)OC=S,6.4
O=C1OC([S-])[NH+]2CC1N2,11.6

---

isomer,energy
CC(=O)/C(C)=C(\N)CN,0.0
C/C(O)=C(\C)C(=N)CN,5.4
CC(=O)C(C)C(=N)CN,5.9
CC(=O)[C@]1(C)N[C@H]1CN,20.4